Calculated reactions, lowest barriers found (electronic energies, gas phase; ±0.6 kcal/mol)

**C[C@@]12C[C@@H]1N2C=C=S**

| product | barrier (kcal/mol) | reaction energy (kcal/mol) | kind |
|---|---|---|---|
| CC1=NC=C2SC2C1 | 28.3 | -50.6 |  |
| C[C@@]12C[C@@H]1N=CC2=S | 29.1 | -63.7 | [1,3] shift of a group |